Loss of hydrogen fluoride, calculated reaction energy (gas phase, electronic energies; products apart; closed-shell steps only; from a machine-learned potential, ±3 kJ/mol)

(reaction energy; kJ/mol)
C[C@@H]1CNO[C@@]1(F)CN → CC1CNO/C1=C\N.F: +80
C=C1[C@@H](O)O[C@@]1(F)[C@H](O)F → C=C1[C@@H](O)O[C@@]1(F)C=O.F: +59
O=CSC1=NNCC1F → F.O=CSc1cc[nH]n1: -64
CC(=O)ONCCF → C=CNOC(C)=O.F: +44
CC(F)(CCl)CBr → C/C(=C\Cl)CBr.F: +61
CC[C@@H](OC)[C@](N)(F)C(P)=S → CCC(OC)C(=N)C(P)=S.F: +40